CC(C)C1=CCC1 with 5 partners: lowest calculated barriers found (electronic energies, gas phase; relative to separate molecules; closed-shell steps only; ±0.6 kcal/mol)

| partner | products | barrier (kcal/mol) | reaction energy (kcal/mol) |
|---|---|---|---|
| methylborane | CB[C@@H]1CC[C@H]1C(C)C | -6.3 | -35.6 |
| hydrazoic acid | CC(C)[C@@]12CC[C@@H]1N=NN2 | 20.3 | -30.5 |
| hydroxyborane | CC(C)C1(BO)CCC1 | 13.3 | -31.6 |
| formonitrile oxide | CC(C)[C@@]12CC[C@@H]1C=NO2 | 11.7 | -53.0 |
| hydroxylamine | CC(C)C1(ON)CCC1 | 45.1 | -21.2 |